Computed reactions, easiest found (gas phase, no zero-point energy; products apart; machine-learned potential, ±0.7 kcal/mol)

# C[C@]1(N)N[C@@H](NF)CC1=O

| product | barrier (kcal/mol) | reaction energy (kcal/mol) | kind |
|---|---|---|---|
| CC1=NC(NF)CC1=O.N | 53.1 | +10.9 | loss of ammonia |
| CC1(N)NC(=N)CC1=O.F | 55.1 | -45.9 | loss of hydrogen fluoride |

# COC(=N)C1N=N1

| product | barrier (kcal/mol) | reaction energy (kcal/mol) | kind |
|---|---|---|---|
| COC1=CN1.N#N | 44.0 | +16.7 | loss of nitrogen |
| CO.N#CC1N=N1 | 69.3 | +18.7 | loss of methanol |
| C1=NN1.COC#N | 71.9 | +51.2 |  |
| C1N=N1.COC#N | 111.0 | +30.8 |  |

# C=C(NC(C)(N)O)C(F)F

| product | barrier (kcal/mol) | reaction energy (kcal/mol) | kind |
|---|---|---|---|
| CC(=N)C(F)F.CC(N)=O | 36.0 | -5.3 |  |
| C=C(NC(C)=N)C(F)F.O | 42.5 | +6.7 | loss of water |
| C=C([N-]C(C)([NH3+])O)C(F)F | 46.3 | +37.8 | [1,3] hydrogen shift |
| C=C(/N=C(\C)N)C(F)F.O | 50.1 | +6.4 | loss of water |